Loss of ammonia, calculated reaction energy and barrier (electronic energies, gas phase; products apart; closed-shell steps only; machine-learned potential, ±3 kJ/mol)

reaction energy, barrier in kJ/mol
CC(N)NF → C/C=N/F.N: 25, 214
NC(=O)CCC(=O)C(F)F → N.O=C=CCC(=O)C(F)F: 173, 329
C=C(CO)OC(C)(N)N → C=C(N)OC(=C)CO.N: 83, 304
CSC(=O)CCC(N)=O → CSC(=O)CC=C=O.N: 167, 324
C/N=C(\ON)C(C)N → C=C/C(=N/C)ON.N: 67, 286
CN[C@@]1(N)CC[C@@]1(C)N → C=C1CCC1(N)NC.N: 90, 305